Computed reactions and their energies (electronic energies, gas phase; products in contact)

[O-]CCC(Cl)C1CC1

| product | reaction energy (kcal/mol) | kind |
|---|---|---|
| OCCC=C1CC1.[Cl-] | -18 ± 1 | loss of chloride |
| C=CC1CC1.C=O.[Cl-] | -19 ± 1 |  |
| C1CC(C2CC2)O1.[Cl-] | -19 ± 1 | loss of chloride |
| OCC[C-](Cl)C1CC1 | 14 ± 1 | [1,4] hydrogen shift |
| [CH2-]C[C@H]1OCC[C@@H]1Cl | 22 ± 1 |  |
| OC/C=C/C1CC1.[Cl-] | -35 ± 1 | loss of chloride |
| [CH2-][C@H]1COCC[C@H]1Cl | 21 ± 1 | [1,6] shift of a group |
| [CH2-]C[C@H]1OCC[C@H]1Cl | 25 ± 2 |  |

---

[O-]CCC(Cl)c1ccc(C(F)(F)F)cc1

| product | reaction energy (kcal/mol) | kind |
|---|---|---|
| OCC[C-](Cl)c1ccc(C(F)(F)F)cc1 | -4 ± 1 | [1,4] hydrogen shift |
| FC(F)(F)c1ccc(C2CCO2)cc1.[Cl-] | -22 ± 1 | loss of chloride |
| FC(F)(F)C1=C[C@H]2OCC[C@@H](Cl)C2=C[CH-]1 | 10 ± 1 | ring closure (ring of 6) |
| OC/C=C/c1ccc(C(F)(F)F)cc1.[Cl-] | -33 ± 1 | loss of chloride |
| FC(F)(F)C1=C[CH-]C2=C[C@H]1OCC[C@@H]2Cl | 30 ± 1 | ring closure (ring of 7) |
| O[CH-]CC(Cl)c1ccc(C(F)(F)F)cc1 | 34 ± 1 | [1,2] hydrogen shift |

---

CS(=O)C(Cl)CC[O-]

| product | reaction energy (kcal/mol) | kind |
|---|---|---|
| C=S([O-])C(Cl)CCO | 1 ± 1 | [1,6] hydrogen shift |
| C/S([O-])=C(\Cl)CCO | 1 ± 1 | [1,4] hydrogen shift |
| C=CS(C)=O.C=O.[Cl-] | -21 ± 1 |  |
| CS(=O)/C=C/CO.[Cl-] | -34 ± 1 | loss of chloride |
| C/S([O-])=C\Cl.C1CO1 | 41 ± 1 |  |